Computed reactions and their energies (gas phase, electronic energies; from a machine-learned potential, ±0.6 kcal/mol)

From C/C=C1\OC(S)N=C1C

| product | reaction energy (kcal/mol) | kind |
|---|---|---|
| C/C=C1\OC([S-])[NH+]=C1C | +23.5 | [1,3] hydrogen shift |
| C/C=C(O)/C(C)=N\C=S | +11.3 |  |
| CCC(=O)/C(C)=N\C=S | +7.3 |  |
| Cc1ncoc1C(C)S | -11.0 | [1,5] shift of a group |
| C/C=C1\O[C@H]2SN2[C@@H]1C | +25.0 |  |
| CCc1oc(S)nc1C | -12.6 | [1,5] hydrogen shift |

From C=C1/C(=N\C)[C@H](Br)[C@H]2ON12

| product | reaction energy (kcal/mol) | kind |
|---|---|---|
| C=NC1=C(C)N2O[C@@H]2[C@H]1Br | -1.8 | [1,5] hydrogen shift |
| C/N=C(\C1=NC1)C(Br)C=O | -10.7 |  |
| C=C1/C(=N\C)C(Br)=CN1O | -6.4 |  |
| C=N[C@]12C[C@H]1N1O[C@@H]1[C@H]2Br | +10.3 |  |